Calculated relative energies of isomers, kcal/mol (electronic energies, gas phase; best shapes found; ±0.6 kcal/mol)

C[C@H]1POC[C@@]1(C)N < C[C@@H](P)[C@](C)(N)C=O < C[C@H]1P[C@H](O)[C@@]1(C)N < C[C-](P)C(C)([NH3+])C=O
0, 18, 22, 71

O=C1CCCNSC1=O < C=CCC(=O)C(=O)SN < C=CC(C=O)C(=O)SN < C=CCC1(O)NSC1=O
0, 9, 11, 17

CC1CC2=C(Cl)OC=C21 < C=CCC(=C=CCl)C=O < C=C(C)/C(C#CCl)=C\O < C[C@@H]1C[C@@]1(C#CCl)C=O
0, 5, 13, 14

CC1=NSCC(C)O1 < CC1=NSC(C)CO1 < C=CCSNC(C)=O < CC1=NSCCCO1 < C=CCS/N=C(/C)O < C/C=N/SCCC=O < C/C([O-])=N/[S+]1CCC1
0, 2, 6, 9, 13, 17, 24